Isomers, calculated energies in kcal/mol (gas phase, no zero-point energy; best shapes found; ±0.7 kcal/mol)

isomer,energy
C/[O+]=C\c1ccc(Cl)cc1,0.0
[OH+]=CCc1ccc(Cl)cc1,0.6
OC[CH+]c1ccc(Cl)cc1,4.2
[OH+]=C/C=C1/C=CC(Cl)=CC1,5.6
[OH2+]/C=C/c1ccc(Cl)cc1,22.3
OC[C@H]1C(Cl)=C[CH+]C2=C[C@H]21,76.5

isomer,energy
CSC1CN=CC1=S,0.0
CSC/C=C1/SC1=N,24.6
C[S+]1[C-]2C(S)=NCC21,50.7
CSC1CNC2=C1S2,62.8
[CH2-]/[NH+]=C1/S/C1=C/SC,67.5